Easiest reactions found, calculated (gas phase, no zero-point energy; relative to separate molecules; products apart, ions in contact; closed-shell steps only; machine-learned potential)

**NC(F)S**
- F.NC=S: barrier 1.36 ± 0.01 eV, ΔE = 0.02 ± 0.01 eV  (loss of hydrogen fluoride)
- [NH3+]C(F)[S-]: barrier 1.52 ± 0.01 eV, ΔE = 1.02 ± 0.01 eV  ([1,3] hydrogen shift)
- N=CF.S: barrier 2.14 ± 0.01 eV, ΔE = 0.62 ± 0.01 eV  (loss of hydrogen sulfide)
- NC(F)=S.[H][H]: barrier 3.46 ± 0.01 eV, ΔE = 0.76 ± 0.01 eV  (loss of hydrogen)

**C/N=C(\C/C=N\O)C(C)=O**
- CN[C@]1(C(C)=O)C[C@@H]1N=O: barrier 1.99 ± 0.03 eV, ΔE = 1.16 ± 0.03 eV
- C=N[C@]1(C(C)=O)C[C@@H]1NO: barrier 2.08 ± 0.03 eV, ΔE = 0.95 ± 0.03 eV
- C=C1OC(NO)C/C1=N\C: barrier 2.89 ± 0.03 eV, ΔE = 0.48 ± 0.03 eV
- C/N=C/C(C)=O.C=CN=O: barrier 3.21 ± 0.03 eV, ΔE = 1.75 ± 0.03 eV
- C/N=C(\CC(=N)O)C(C)=O: barrier 3.73 ± 0.03 eV, ΔE = -1.76 ± 0.03 eV

**CC1=CN(N)C[C@H](C)[C@@H]1S**
- C[C@@H]1[C@H]2S[C@@H]1N(N)C[C@@H]2C: barrier 1.72 ± 0.03 eV, ΔE = 0.22 ± 0.03 eV
- CCCN(N)/C=C(/C)C=S: barrier 3.57 ± 0.03 eV, ΔE = 0.81 ± 0.03 eV
- C[C@H]1C[N+]([NH-])=C[C@@H](C)[C@H]1S: barrier 3.59 ± 0.03 eV, ΔE = 0.74 ± 0.03 eV  ([1,4] hydrogen shift)

**C=CS/C(=C\C)SCC**
- C=C[C@]1(SCC)S[C@@H]1C: barrier 1.88 ± 0.03 eV, ΔE = -0.10 ± 0.03 eV
- C=C.C=CSC(=S)CC: barrier 1.96 ± 0.03 eV, ΔE = 0.78 ± 0.03 eV  (loss of ethylene)
- C=C.C=CC(=S)SCC: barrier 2.40 ± 0.03 eV, ΔE = 0.67 ± 0.03 eV  (loss of ethylene)
- C#C.CCSC(=S)CC: barrier 2.47 ± 0.03 eV, ΔE = 1.22 ± 0.03 eV  (loss of acetylene)
- CC=C1S[C@H](C)[C@@H](C)S1: barrier 3.76 ± 0.03 eV, ΔE = -1.06 ± 0.03 eV

**C[C@H]1[C@H](C#CCl)CN[C@H]1F**
- C[C@@H]1C=NC[C@H]1C#CCl.F: barrier 1.73 ± 0.03 eV, ΔE = 0.53 ± 0.03 eV  (loss of hydrogen fluoride)
- C=CC(F)NCC=C=CCl: barrier 2.60 ± 0.03 eV, ΔE = 0.72 ± 0.03 eV
- CC1=CNCC1C#CCl.F: barrier 3.51 ± 0.03 eV, ΔE = 0.74 ± 0.03 eV  (loss of hydrogen fluoride)

**CC(=O)[C@](C)(CO)[C@H](C)S**
- C/C(O)=C(\C)CO.CC=S: barrier 1.78 ± 0.03 eV, ΔE = 1.47 ± 0.03 eV
- C/C(O)=C(/C)C(C)S.C=O: barrier 1.84 ± 0.03 eV, ΔE = 1.36 ± 0.03 eV  (loss of formaldehyde)
- C/C(O)=C(\C)C(C)S.C=O: barrier 2.11 ± 0.03 eV, ΔE = 1.32 ± 0.03 eV  (loss of formaldehyde)
- C[C@H](S)[C@@]1(C)CO[C@@]1(C)O: barrier 2.35 ± 0.03 eV, ΔE = 0.59 ± 0.03 eV
- CC=O.C[C@@H]1S[C@]1(C)CO: barrier 3.50 ± 0.09 eV, ΔE = 1.02 ± 0.03 eV  (loss of acetaldehyde)
- CC(=O)C(C)CO.CC=S: barrier 3.56 ± 0.03 eV, ΔE = 0.96 ± 0.03 eV
- C=O.CC(=O)[C@@H](C)[C@H](C)S: barrier 4.07 ± 0.03 eV, ΔE = 0.88 ± 0.03 eV  (loss of formaldehyde)

**C=C1C=CC=N1.N=C1N=NC1=S**
- N=C1C(=S)[N-]N1CC1=[N+]=CC=C1: barrier 0.46 ± 0.04 eV, ΔE = -0.16 ± 0.10 eV  (addition)
- [NH-]C1=NN(CC2=[N+]=CC=C2)C1=S: barrier 0.63 ± 0.09 eV, ΔE = -0.07 ± 0.10 eV  (addition)
- S=C1N=[N+]=C1NCc1ccc[n-]1: barrier 0.79 ± 0.04 eV, ΔE = 0.29 ± 0.10 eV  (addition)
- N=C1N=N[C@]12SCC1=C[C@@H]2C=N1: barrier 0.83 ± 0.04 eV, ΔE = 0.18 ± 0.04 eV  ([4+2] cycloaddition)

**C[BH2-]N(C#[NH+])C[Si](C)(C)C**
- CBN(C=N)C[Si](C)(C)C: barrier 0.64 ± 0.03 eV, ΔE = -1.88 ± 0.03 eV  ([1,3] hydrogen shift)
- BN(C[Si](C)(C)C)C(C)=N: barrier 1.26 ± 0.03 eV, ΔE = -1.51 ± 0.03 eV  ([1,3] shift of a group)
- CBN=C=N.C[Si](C)(C)C: barrier 2.72 ± 0.03 eV, ΔE = -1.18 ± 0.03 eV

**C#CC1[SH+][BH-]1C.CN1NC=C1N=O**
- C[BH-]1[SH+]C1/C=C/C1(N=O)C=NN1C: barrier 1.59 ± 0.04 eV, ΔE = -1.74 ± 0.04 eV  (addition)

**CN(C)C(=C=O)C(=O)S**
- C[NH+](C)C1=C([O-])SC1=O: barrier 1.40 ± 0.03 eV, ΔE = 0.14 ± 0.03 eV
- C=[N+](C)/C(C=O)=C(\[O-])S: barrier 1.42 ± 0.03 eV, ΔE = 0.22 ± 0.03 eV  ([1,4] hydrogen shift)
- CN(C)C#CO.O=C=S: barrier 2.12 ± 0.03 eV, ΔE = 1.29 ± 0.03 eV
- CN(C)/C(C=O)=C1\OS1: barrier 2.86 ± 0.09 eV, ΔE = 1.99 ± 0.03 eV
- C=NC.O=C(S)C#CO: barrier 3.01 ± 0.03 eV, ΔE = 2.15 ± 0.03 eV

**N[SiH]1C=C(F)C(=O)CC1**
- O[C@]12CC[Si@H](C=C1F)N2: barrier 2.93 ± 0.03 eV, ΔE = 0.81 ± 0.03 eV
- N[SiH]1C=C(F)C(O)=CC1: barrier 2.93 ± 0.03 eV, ΔE = 0.31 ± 0.03 eV  ([1,3] hydrogen shift)
- NC(=O)CC[SiH]1C=C1F: barrier 3.05 ± 0.03 eV, ΔE = 2.10 ± 0.03 eV
- F.N[SiH]1C#CC(=O)CC1: barrier 3.39 ± 0.03 eV, ΔE = 1.94 ± 0.03 eV  (loss of hydrogen fluoride)
- N[Si@H]1C[C@]2(F)C(=O)C[C@H]12: barrier 3.40 ± 0.09 eV, ΔE = 1.14 ± 0.03 eV
- N[Si@H]1C[C@@]2(F)C(=O)C[C@@H]12: barrier 3.49 ± 0.09 eV, ΔE = 1.13 ± 0.03 eV
- CCC(=O)/C(F)=C\[SiH]=N: barrier 3.68 ± 0.03 eV, ΔE = 2.16 ± 0.03 eV
- C=C(F)C(=O)CC[SiH]=N: barrier 3.69 ± 0.03 eV, ΔE = 2.16 ± 0.03 eV
- O=C1CC[Si@H]2N[C@H]2[C@@H]1F: barrier 3.93 ± 0.03 eV, ΔE = 1.63 ± 0.03 eV

**CC#CC[N+](C)(C)CC**
- C=C=CC.CC=[N+](C)C: barrier 2.23 ± 0.03 eV, ΔE = 0.58 ± 0.03 eV
- C=C=CC.C=[N+](C)CC: barrier 2.38 ± 0.03 eV, ΔE = 0.83 ± 0.03 eV
- C=[N+](C)CC.CC#CC: barrier 3.12 ± 0.09 eV, ΔE = 0.61 ± 0.03 eV
- CC#CC.CC=[N+](C)C: barrier 3.13 ± 0.03 eV, ΔE = 0.33 ± 0.03 eV
- C=C.CC#CC[NH+](C)C: barrier 3.20 ± 0.03 eV, ΔE = 0.85 ± 0.03 eV  (loss of ethylene)
- C.CC#C/C=[N+](/C)CC: barrier 4.36 ± 0.03 eV, ΔE = 0.28 ± 0.03 eV  (loss of methane)